Lowest calculated barriers found (gas phase, no zero-point energy; reactants and products apart; ±0.04 eV)

COP.N#CC(=O)SN1NO1

| product | barrier (eV) | reaction energy (eV) | kind |
|---|---|---|---|
| COPOC(C#N)SN1NO1 | 1.64 | -1.23 | addition |


CC1C=C(F)N1.NC1=C=CC=N1

| product | barrier (eV) | reaction energy (eV) | kind |
|---|---|---|---|
| CC1CC(F)=N1.N=C1C=CC=N1 | -0.37 | -3.04 |  |
| CC1C=C(F)[NH+]1C1(N)[C-]=CC=N1 | 0.04 | -0.34 | addition |